Calculated reaction energies (gas phase, electronic energies; reactants and products apart; closed-shell steps only)

C[N:1]1CS[C:2]1=O.S=NC1CN1[PH2:3]>>C[N:1](CS[CH:2]=O)[PH:3]N1CC1N=S
broken N1–C2, P3–H4; formed N1–P3, C2–H4
reaction energy -58 ± 9 kJ/mol

CN1C[S:1][C:2]1=O.S=NC1CN1[PH2:3]>>CN(C[SH:1])[C:2](=O)[PH:3]N1CC1N=S
broken S1–C2, P3–H4; formed S1–H4, C2–P3
reaction energy -68 ± 9 kJ/mol

---

CC[C@H](N)C#C[C@@:1](CC)([OH:2])[SH:3]>>CCC(N)C#C[C:1](CC)=[S:3].[OH2:2]
broken C1–O2, S3–H4; formed O2–H4
reaction energy 35 ± 3 kJ/mol

CC[C@H](N)C#C[C@@:1](CC)([OH:2])[SH:3]>>CCC(N)C#C[C:1](CC)=[O:2].[SH2:3]
broken C1–S3, O2–H4; formed S3–H4
reaction energy 31 ± 3 kJ/mol

CC[C@H](N)C#C[C@@:1](O)([SH:2])[CH2:3]C>>CCC(N)C#C/[C:1](O)=[CH:3]/C.[SH2:2]
broken C1–S2, C3–H4; formed S2–H4
reaction energy 65 ± 3 kJ/mol

CC[C@H](N)C#[C:1][C@:2](O)(CC)[SH:3]>>CCC(N)C#[CH:1].CC[C:2](O)=[S:3]
broken C1–C2, S3–H4; formed C1–H4
reaction energy 34 ± 3 kJ/mol

CC[C@](O)(S)[C:4]#[C:3][C@@H:2](N)C[CH3:1]>>CC[C@](O)(S)[C@H:4]1[CH2:1]C[C:2](N)=[CH:3]1
broken C1–H5, C2–H6; formed C1–C4, C3–H6, C4–H5
reaction energy -147 ± 3 kJ/mol

CC[C@H](N)C#C[C@:1](S)([OH:2])[CH2:3]C>>CCC(N)C#C[C:1](S)=[O:2].C[CH3:3]
broken C1–C3, O2–H4; formed C3–H4
reaction energy 30 ± 3 kJ/mol